Calculated start, saddle point and product (gas phase, no zero-point energy; machine-learned potential, ±0.6 kcal/mol)

C/C=C1/ONCC1=O → C=CC1=C(O)CNO1 ([1,5] hydrogen shift)

Reactant (Å):
C -2.11 -1.13 -0.31
C -0.98 -0.50 -1.05
C 0.13 -0.01 -0.49
O 1.16 0.49 -1.26
N 1.97 1.36 -0.41
C 1.90 0.73 0.90
C 0.52 0.07 0.94
O -0.09 -0.28 1.91
H -3.02 -0.56 -0.45
H -1.91 -1.20 0.76
H -2.30 -2.13 -0.70
H -1.04 -0.45 -2.13
H 1.42 2.22 -0.37
H 2.67 -0.04 0.98
H 2.02 1.46 1.70

Transition state (Å), 37.8 kcal/mol above it:
C -1.92 -1.19 -0.27
C -0.92 -0.70 -1.12
C -0.03 0.26 -0.65
O 1.01 0.77 -1.39
N 1.88 1.45 -0.44
C 1.68 0.73 0.83
C 0.26 0.24 0.71
O -0.43 -0.35 1.61
H -2.58 -0.47 0.21
H -1.17 -1.07 0.92
H -2.43 -2.10 -0.57
H -0.67 -1.20 -2.05
H 1.43 2.35 -0.34
H 2.37 -0.12 0.90
H 1.85 1.40 1.66

Product (Å), at 14.9 kcal/mol:
C -2.16 -1.01 -0.71
C -0.93 -0.80 -1.20
C 0.09 -0.03 -0.53
O 1.06 0.57 -1.33
N 1.86 1.40 -0.43
C 1.69 0.79 0.90
C 0.38 0.09 0.77
O -0.23 -0.46 1.85
H -2.50 -0.52 0.20
H -0.91 -1.07 1.54
H -2.87 -1.64 -1.23
H -0.65 -1.24 -2.15
H 1.32 2.26 -0.42
H 2.50 0.09 1.11
H 1.70 1.58 1.66

Bond lengths, start to saddle to product (Å; atoms in order): C1-H10 1.08, 1.41, 2.57; O8-H10 2.34, 1.24, 0.96